Computed reactions, easiest found (gas phase, no zero-point energy; products apart; ±0.03 eV)

reaction, reaction energy, barrier (eV)
CC(C)(C(O)=S)C(N)=C=O>>CC(C)(C(=O)S)C(N)=C=O  -0.17  1.23
CC(C)(C(O)=S)C(N)=C=O>>CC1(C)C(=S)OC(O)=C1N  -0.45  2.25
CC(C)(C(O)=S)C(N)=C=O>>CC1(C)C(=N)C(=O)SC1O  -1.04  2.31
CC(C)(C(O)=S)C(N)=C=O>>CC(C)C(N)=C=O.O=C=S  -0.34  3.37
CP(C)C(C)(C)OC#N>>CC(C)=P(C)(C)OC#N  +0.27  1.14
CP(C)C(C)(C)OC#N>>C=C(C)P(C)C.N=C=O  -0.21  1.16
CP(C)C(C)(C)OC#N>>CP1CC(=N)OC1(C)C  -0.87  3.48
CP(C)C(C)(C)OC#N>>CP(C)C1(C)CC(=N)O1  -0.09  3.72
CCC[C@@H]1CC(=O)[C@H]1C>>C/C=C/CCC.C=C=O  +1.11  2.14
CCC[C@@H]1CC(=O)[C@H]1C>>C=CCCC.CC=C=O  +1.26  2.23
CCC[C@@H]1CC(=O)[C@H]1C>>C/C=C(/O)C/C=C\CC  +0.47  2.50